Isomers by computed energy, kcal/mol (electronic energies, gas phase; best shapes found; machine-learned potential, ±0.6 kcal/mol)

| isomer | energy |
|---|---|
| CC[C@H]1CCO[C@@H]1[C@@H](C)S | 0 |
| CC[C@H]1CCO[C@H]1[C@H](C)S | 1 |
| CCC(CCO)CC(C)=S | 9 |
| CCC(/C=C(/C)S)CCO | 10 |
| CC[C@H]1C[C@H](O)[C@H]1[C@H](C)S | 14 |

| isomer | energy |
|---|---|
| C/C(Br)=C1/CCNS1 | 0 |
| C=CC(=S)C(C)(N)Br | 3 |
| C=C/C(SN)=C(/C)Br | 14 |
| C=C(Br)/C(=C\C)SN | 16 |
| CC1(Br)CC=C1SN | 18 |